Retro-[4+2] cycloaddition, calculated reaction energy and barrier (electronic energies, gas phase; products apart; closed-shell steps only; ±0.5 kcal/mol)

reaction energy, barrier in kcal/mol
C1=NOCON1 | C=O.N=CN=O | +6.5 | 31.5
ClC1=C=NNCO1 | C=O.N=NC#CCl | +21.0 | 38.8
ClC1=C=NNCO1 | C=N.N#CC(=O)Cl | -53.9 | 10.6
CC1OC=NCO1 | C=NC=O.CC=O | +23.5 | 34.4
C#CC1=CNC(SC)=CN1C | C#C/C(C=N)=N\C.C#CSC | +46.8 | 77.5
C1=CCCSC=1 | C#CC=C.C=S | +27.1 | 40.6